Computed reactions, easiest found (electronic energies, gas phase; relative to separate molecules; products apart, ions in contact)

C#CC(C=C)N=C=O

| product | barrier (kcal/mol) | reaction energy (kcal/mol) |
|---|---|---|
| C#C/C=C/COC#N | 39.8 ± 0.6 | 19.6 ± 0.6 |
| C=CC=C=COC#N | 47.7 ± 0.6 | 22.4 ± 0.6 |
| C=CC1(N=C=O)C=C1 | 64.0 ± 0.6 | 10.7 ± 0.6 |
| C#C.C=C=CN=C=O | 67.7 ± 0.6 | 35.5 ± 0.6 |
| C#C.C#C/C=N\C=O | 83.5 ± 0.6 | 53.9 ± 0.6 |

N=NC1CO1

| product | barrier (kcal/mol) | reaction energy (kcal/mol) |
|---|---|---|
| N#[N+][CH-]CO | 38.0 ± 0.4 | -16.3 ± 0.4 |
| C=O.[CH]N=N | 38.9 ± 0.4 | 30.2 ± 0.3 |
| C1=NNCO1 | 50.6 ± 0.4 | -28.4 ± 0.4 |
| C=CO.N#N | 52.9 ± 2.0 | -67.5 ± 0.3 |
| CC(=O)N=N | 63.0 ± 2.1 | -28.5 ± 0.3 |

BrC1CN=CS1.C=CN(C)CC

| product | barrier (kcal/mol) | reaction energy (kcal/mol) |
|---|---|---|
| CCN(C)C(C)Br.c1cscn1 | 32.9 ± 0.9 | -23.5 ± 0.8 |
| CCN(C)CC[C@@H]1N=C[C@@H](Br)S1 | 33.5 ± 0.8 | -19.0 ± 0.8 |

CC1(Cl)CO1.COCSCO

| product | barrier (kcal/mol) | reaction energy (kcal/mol) |
|---|---|---|
| COC[S+](CO)CC(C)=O.[Cl-] | 24.5 ± 0.8 | -14.1 ± 0.8 |
| CC(C)=O.CO/C=[S+]/CO.[Cl-] | 67.8 ± 0.8 | -7.1 ± 0.8 |

COC(=N)N=C=N

| product | barrier (kcal/mol) | reaction energy (kcal/mol) |
|---|---|---|
| CO/C(N)=N/C#N | 30.2 ± 0.5 | -16.1 ± 0.5 |
| CO.N#CN=C=N | 45.9 ± 0.5 | 28.6 ± 0.5 |
| COC#N.N#CN | 48.1 ± 0.5 | 21.7 ± 0.5 |
| C=O.N=C=NC=N | 62.2 ± 0.5 | 30.6 ± 0.5 |
| COC#N.N=C=N | 75.1 ± 0.5 | 25.1 ± 0.5 |
| COC(=N)NC#N | 77.4 ± 0.5 | -5.5 ± 0.5 |

C=C[C@@H]1C[C@H](O)P1C

| product | barrier (kcal/mol) | reaction energy (kcal/mol) |
|---|---|---|
| C=PC(O)C/C=C\C | 36.4 ± 0.6 | 9.7 ± 0.6 |
| C=PC(O)C/C=C/C | 53.8 ± 0.6 | 7.3 ± 0.6 |
| C[C@H]1O[C@H]2C[C@@H]1P2C | 63.5 ± 0.6 | -3.1 ± 0.6 |
| C/P=C/O.C=CC=C | 67.6 ± 2.1 | 25.0 ± 0.6 |
| C=CC(CC=O)PC | 68.7 ± 0.6 | -3.3 ± 0.6 |
| C=C[C@@H]1C[C@@H]1P(C)O | 73.0 ± 0.6 | -12.0 ± 0.6 |
| C=CC(C)P(C)C=O | 83.4 ± 0.6 | -5.3 ± 0.6 |